Calculated reaction path (gas phase, electronic energies; machine-learned potential, ±3 kJ/mol)

C=CC(C)C(=C)SOO → C=CC(C)/C(C)=[S+]/O[O-] ([1,5] hydrogen shift)

Reactant (Å):
C 1.393 1.852 1.468
C 1.079 1.475 0.230
C -0.220 0.848 -0.192
C -1.235 0.690 0.937
C 0.027 -0.490 -0.861
C 0.970 -1.364 -0.504
S -1.143 -0.789 -2.137
O -0.924 -2.371 -2.456
O -1.686 -3.203 -1.490
H 0.710 1.731 2.296
H 2.352 2.301 1.681
H 1.804 1.614 -0.563
H -0.663 1.510 -0.950
H -2.139 0.211 0.568
H -1.503 1.660 1.355
H -0.823 0.071 1.733
H 1.095 -2.305 -1.022
H 1.645 -1.127 0.305
H -1.034 -3.266 -0.778

Transition state (Å), 153 kJ/mol above it:
C 1.387 1.760 1.375
C 1.004 1.451 0.137
C -0.314 0.828 -0.241
C -1.252 0.570 0.938
C -0.062 -0.464 -0.977
C 0.636 -1.587 -0.417
S -0.959 -0.736 -2.354
O -1.075 -2.381 -2.460
O -1.372 -3.004 -1.236
H 0.760 1.576 2.235
H 2.351 2.213 1.555
H 1.674 1.656 -0.690
H -0.820 1.508 -0.935
H -2.180 0.126 0.584
H -1.481 1.505 1.448
H -0.799 -0.115 1.653
H 1.311 -2.060 -1.130
H 1.103 -1.387 0.541
H -0.206 -2.414 -0.403

Product (Å), at 152 kJ/mol:
C 1.432 1.734 1.292
C 0.997 1.410 0.077
C -0.347 0.808 -0.241
C -1.264 0.640 0.970
C -0.149 -0.529 -0.917
C 0.610 -1.631 -0.300
S -0.942 -0.741 -2.342
O -1.184 -2.339 -2.597
O -1.386 -3.111 -1.466
H 0.831 1.585 2.177
H 2.413 2.168 1.429
H 1.642 1.577 -0.778
H -0.848 1.472 -0.955
H -2.224 0.238 0.656
H -1.426 1.601 1.456
H -0.830 -0.046 1.697
H 1.456 -1.905 -0.932
H 0.965 -1.357 0.690
H -0.040 -2.528 -0.298

Bond lengths, start to saddle to product (Å; atoms in order): O9–H19 0.97, 1.55, 1.87; C6–H19 2.78, 1.18, 1.11